Calculated barriers (gas phase, electronic energies; closed-shell steps only; from a machine-learned potential)

c1cc(C2CO2)n[nH]1

| product | barrier (kJ/mol) | kind |
|---|---|---|
| c1cc(C2CO2)[nH]n1 | 212 ± 2 | [1,5] hydrogen shift |
| O=CCc1cc[nH]n1 | 224 ± 9 |  |
| C1=C(C2CO2)N=NC1 | 228 ± 2 | [1,5] hydrogen shift |
| CC(=O)c1cc[nH]n1 | 269 ± 9 |  |
| C1=C/C(=C2/CO2)NN1 | 368 ± 2 | [1,3] hydrogen shift |
| OC/C=C1\C=CN=N1 | 420 ± 2 |  |

* * *

C=CN/C(N)=C(/N)CO

| product | barrier (kJ/mol) | kind |
|---|---|---|
| C=C/N=C(\N)C(=C)N.O | 124 ± 3 | loss of water |
| C=C[N-]/C([NH3+])=C(/N)CO | 215 ± 3 | [1,3] hydrogen shift |
| C[C@@H]1NC(=N)[C@@]1(N)CO | 230 ± 3 |  |
| C[C@@H]1N[C@]1(N)C(=N)CO | 276 ± 3 |  |
| N=C1NCCC1(N)CO | 311 ± 3 |  |
| NC1=NCCC1(N)CO | 319 ± 3 |  |

* * *

C=C1CCC(C)=C1N(N)S

| product | barrier (kJ/mol) | kind |
|---|---|---|
| C=C1CCC(C)/C1=[N+](\N)[S-] | 190 ± 3 | [1,4] hydrogen shift |
| CC1=CCC(C)=C1N(N)S | 311 ± 3 | [1,5] hydrogen shift |

* * *

CC#C/C(C)=C/O

| product | barrier (kJ/mol) | kind |
|---|---|---|
| CC#CC(C)C=O | 274 ± 1 | [1,3] hydrogen shift |
| C=C=C=C(C)CO | 317 ± 1 | [1,5] hydrogen shift |
| CC=C=C(C)C=O | 336 ± 1 | [1,5] hydrogen shift |

* * *

Fc1ccc(-c2cc[nH]n2)cc1

| product | barrier (kJ/mol) | kind |
|---|---|---|
| Fc1ccc(C2=N[NH2+][C-]=C2)cc1 | 371 ± 4 | [1,2] hydrogen shift |

* * *

C[C@@H]1N[C@@H](S)N1C#CCl

| product | barrier (kJ/mol) | kind |
|---|---|---|
| CC(N=C=CCl)NC=S | 84 ± 3 |  |
| CC(N)N(C#CCl)C=S | 139 ± 3 |  |
| C=CNC(S)N=C=CCl | 158 ± 3 |  |
| CC(NC#CCl)NC=S | 163 ± 3 |  |
| CC1N=CN1C#CCl.S | 166 ± 3 | loss of hydrogen sulfide |